Easiest reactions found, calculated (electronic energies, gas phase; relative to separate molecules; products apart, ions in contact; closed-shell steps only; machine-learned potential)

{
  "reactant": "C=C=C(C)C(C)(O)NC",
  "reactions_kcal_mol": [
    {
      "product": "C=C=C(C)C(C)=O.CN",
      "reaction_energy": 7.3,
      "barrier": 39.4,
      "error": 0.6,
      "type": "loss of methylamine"
    },
    {
      "product": "CC#CC.CNC(C)=O",
      "reaction_energy": -6.1,
      "barrier": 40.2,
      "error": 0.6
    },
    {
      "product": "C=C=C(C)/C(C)=N/C.O",
      "reaction_energy": 8.1,
      "barrier": 50.0,
      "error": 0.6,
      "type": "loss of water"
    },
    {
      "product": "C=C=C(C)/C(C)=N\\C.O",
      "reaction_energy": 11.9,
      "barrier": 53.5,
      "error": 0.6,
      "type": "loss of water"
    },
    {
      "product": "C=C(O)NC.CC#CC",
      "reaction_energy": 18.2,
      "barrier": 62.9,
      "error": 0.6
    },
    {
      "product": "C=C=CC.CNC(C)=O",
      "reaction_energy": -2.0,
      "barrier": 64.3,
      "error": 0.6
    }
  ]
}


{
  "reactant": "CC1(C=O)CCC(=O)C1=S",
  "reactions_kcal_mol": [
    {
      "product": "CC1=C(S)C(=O)CC1.[C-]#[O+]",
      "reaction_energy": -11.2,
      "barrier": 28.3,
      "error": 0.7,
      "type": "loss of carbon monoxide"
    },
    {
      "product": "C[C@@]1(C#[O+])CCC(=O)[C@H]1[S-]",
      "reaction_energy": 37.1,
      "barrier": 58.5,
      "error": 2.2,
      "type": "[1,3] hydrogen shift"
    },
    {
      "product": "C=C1CCC(=O)C1=S.C=O",
      "reaction_energy": 30.7,
      "barrier": 66.6,
      "error": 0.7,
      "type": "loss of formaldehyde"
    },
    {
      "product": "C/C(C=O)=C\\CC(=O)C=S",
      "reaction_energy": 16.8,
      "barrier": 68.8,
      "error": 0.7
    }
  ]
}


{
  "reactant": "ONC1(O)CC=N1",
  "reactions_kcal_mol": [
    {
      "product": "C=C/N=C(/O)NO",
      "reaction_energy": -12.1,
      "barrier": 31.0,
      "error": 0.5,
      "type": "ring opening"
    },
    {
      "product": "C=C/N=C(\\O)NO",
      "reaction_energy": -14.1,
      "barrier": 36.6,
      "error": 0.5,
      "type": "ring opening"
    },
    {
      "product": "N=CC/C(O)=[NH+]/[O-]",
      "reaction_energy": -16.4,
      "barrier": 39.4,
      "error": 0.5
    },
    {
      "product": "NO.O=C1CC=N1",
      "reaction_energy": 12.5,
      "barrier": 43.6,
      "error": 0.5
    },
    {
      "product": "N=CCC(=O)NO",
      "reaction_energy": -28.8,
      "barrier": 46.4,
      "error": 0.5
    }
  ]
}


{
  "reactant": "C=C(C#C[SiH2]C)CC",
  "reactions_kcal_mol": [
    {
      "product": "CCC(C)=C=C=[SiH]C",
      "reaction_energy": 24.8,
      "barrier": 60.5,
      "error": 0.6,
      "type": "[1,5] hydrogen shift"
    },
    {
      "product": "CCC1=CC/1=C/[SiH2]C",
      "reaction_energy": 26.6,
      "barrier": 105.4,
      "error": 0.6
    }
  ]
}


{
  "reactant": "C=C=NCC(C)(C)CSC",
  "reactions_kcal_mol": [
    {
      "product": "C=C(C)CSC.C=CN=C",
      "reaction_energy": 19.4,
      "barrier": 59.0,
      "error": 0.7
    },
    {
      "product": "CSC1C(C)=NCC1(C)C",
      "reaction_energy": -29.4,
      "barrier": 74.7,
      "error": 0.7
    },
    {
      "product": "C=C=NCC(C)(C)C.C=S",
      "reaction_energy": 25.9,
      "barrier": 78.4,
      "error": 2.1
    }
  ]
}


{
  "reactant": "C/C=N/OON=O",
  "reactions_kcal_mol": [
    {
      "product": "C/C=N/[O-].O=[N+]=O",
      "reaction_energy": -7.1,
      "barrier": 7.8,
      "error": 2.1,
      "type": "dissociation"
    },
    {
      "product": "CC(N=O)[N+](=O)[O-]",
      "reaction_energy": -35.9,
      "barrier": 22.4,
      "error": 0.5,
      "type": "[2,3] sigmatropic shift"
    },
    {
      "product": "CC(N=O)ON=O",
      "reaction_energy": -38.9,
      "barrier": 35.8,
      "error": 2.1,
      "type": "[3,3] sigmatropic shift"
    },
    {
      "product": "C/C(N=O)=N/OO",
      "reaction_energy": 1.6,
      "barrier": 51.5,
      "error": 0.6
    }
  ]
}


{
  "reactant": "CN(N)SN.S=C1CSCO1",
  "reactions_kcal_mol": [
    {
      "product": "CN(NC(=S)CSCO)SN",
      "reaction_energy": -17.4,
      "barrier": 31.8,
      "error": 0.8
    }
  ]
}


{
  "reactant": "C#CC[C@@]1(SC)C[C@@H]1C",
  "reactions_kcal_mol": [
    {
      "product": "C#CCC(SC)C(=C)C",
      "reaction_energy": -5.4,
      "barrier": 66.7,
      "error": 0.6
    },
    {
      "product": "C=C=C.CSC1=C(C)C1",
      "reaction_energy": 44.2,
      "barrier": 70.5,
      "error": 0.7
    },
    {
      "product": "C=C=C.CSC1=CC1C",
      "reaction_energy": 45.8,
      "barrier": 71.1,
      "error": 0.6
    },
    {
      "product": "C#CC[C-](CC=C)[SH+]C",
      "reaction_energy": 57.4,
      "barrier": 75.9,
      "error": 0.7
    },
    {
      "product": "C=C1C[C@@]2(SC)C[C@@]12C",
      "reaction_energy": -11.4,
      "barrier": 91.8,
      "error": 2.1
    }
  ]
}